Calculated reaction energies (electronic energies, gas phase; relative to separate molecules; ±0.5 kcal/mol)

product, reaction energy (kcal/mol)

C#N.CSCC(=O)F
CS/C=C(\F)OC=N	18  (addition)
C#N.O=C(F)CBr
N=CO/C(F)=C/Br	17  (addition)
N=CO/C(F)=C\Br	17  (addition)
C#[N+]CC([O-])(F)Br	48
[C-]#[N+]C(O)(F)CBr	12  (addition)
C=NO/C(F)=C/Br	53  (addition)